Computed reactions and their energies (gas phase, electronic energies; reactants and products apart; closed-shell steps only; from a machine-learned potential, ±0.03 eV)

Reactions of CC(=O)C/C=C/c1ccncc1

| product | reaction energy (eV) | kind |
|---|---|---|
| C=C=O.C=CCc1ccncc1 | +1.36 | loss of ketene |
| C/C=C/c1ccncc1.C=C=O | +1.16 | loss of ketene |


Reactions of COP(=O)(/C=C/O)OC

| product | reaction energy (eV) | kind |
|---|---|---|
| COP(=O)(CC=O)OC | -0.21 | [1,3] hydrogen shift |
| COP(O)(=C=CO)OC | +1.99 | [1,3] hydrogen shift |
| C=O.CO/[P+]([O-])=C\CO | +3.03 | loss of formaldehyde |
| COP1(=O)CC(O)CO1 | -0.53 |  |


Reactions of C=Cc1ccc(N)cc1.CS

| product | reaction energy (eV) | kind |
|---|---|---|
| C/C=C1/C=CC(N)=CC1SC | +0.27 | addition |
| CSC(C)c1ccc(N)cc1 | -1.00 | addition |
| C=C[C@@H]1C=C[C@@](N)(SC)C=C1 | +0.81 | addition |
| C=C[C@@]1(CS)C=C[C@@H](N)C=C1 | +0.86 | addition |


Reactions of NC(=O)[C@]12B[C@@H]1C2

| product | reaction energy (eV) | kind |
|---|---|---|
| [O-]C1=C2CC2B[NH2+]1 | -0.72 | [1,3] shift of a group |


Reactions of O=C1NCNC1CO

| product | reaction energy (eV) | kind |
|---|---|---|
| C=O.OC1=CNCN1 | +2.20 | loss of formaldehyde |
| OCC1NCN=C1O | +0.50 | [1,3] hydrogen shift |
| C=NC(CO)C(N)=O | +0.35 |  |
| [O-]C1=NC[NH2+]C1CO | +1.28 | hydrogen shift |
| OCC1=C(O)NCN1 | +1.21 |  |
| NCNC(=O)/C=C/O | +0.19 |  |
| N=CNC(C=O)CO | +0.73 |  |


Reactions of C#CC=C.NN

| product | reaction energy (eV) | kind |
|---|---|---|
| C#CCCNN | -0.82 | addition |